[1,3] hydrogen shift, calculated reaction energy and barrier (electronic energies, gas phase; closed-shell steps only; machine-learned potential)

reaction energy, barrier in kJ/mol
COCC1C=CC=[O+]1 → C/[O+]=C\C1CC=CO1: 71 ± 1, 196 ± 1
CNC(CN)OCO → CN[C-](C[NH3+])OCO: 267 ± 2, 304 ± 2
CCN(O)CC(C)=O → C=C(O)CN(O)CC: 55 ± 2, 295 ± 2
C=C(Br)C(Br)(CC)NCS → C=C(Br)C(Br)(CC)[NH2+]C[S-]: 121 ± 3, 159 ± 3
CNC1C(=O)NCN1OC → CNC1C(O)=NCN1OC: 41 ± 3, 245 ± 3
CC1(F)C(O)=CCN1N → CC1(F)C(=O)CCN1N: -45 ± 3, 284 ± 3